Loss of acetone: 5 computed examples (gas phase, electronic energies; closed-shell steps only)

(barrier; kJ/mol)
- CC(C)(Cl)OCBr → CC(C)=O.ClCBr: 302 ± 2
- CCC(OC)C(C)(C)O → CC(C)=O.CCCOC: 375 ± 2
- CO/C(NO)=C(\N)C(C)(C)O → CC(C)=O.CO/C(=C\N)NO: 324 ± 3
- CC(C)(O)OCCO → CC(C)=O.OCCO: 187 ± 1
- CC(C)(O)/C(=C\C#N)CS → CC(C)=O.N#C/C=C/CS: 350 ± 3